[1,3] hydrogen shift: 15 computed examples (gas phase, no zero-point energy; closed-shell steps only; machine-learned potential)

(barrier, reaction energy; kJ/mol)
C=C(C)C(NOO)SC>>C=C(C)C([NH2+]O[O-])SC  173 ± 3  +152 ± 3
CS/C=N/OC(N)=C=C=O>>CS/C=N/OC(=N)C=C=O  176 ± 3  -39 ± 3
O=C1NC(=O)[C@@H](C2CC2)[C@H]1[SiH3]>>O=C1N=C(O)[C@@H](C2CC2)[C@H]1[SiH3]  226 ± 3  +66 ± 3
COC(=O)[C@@H]1C(=O)NC(=O)[C@H]1c1cccs1>>COC(=O)[C@@H]1C(O)=NC(=O)[C@H]1c1cccs1  231 ± 5  +69 ± 5
C#CC[C@@H]1C(=O)NC(=O)[C@@H]1S>>C#CC[C@@H]1C(O)=NC(=O)[C@@H]1S  235 ± 3  +68 ± 3
NC(=O)[C@@H]1C(=O)NC(=O)[C@@H]1Br>>NC(=O)[C@@H]1C(O)=NC(=O)[C@@H]1Br  236 ± 3  +82 ± 3
N#CC[C@@H]1C(=O)NC(=O)[C@H]1C=O>>N#CC[C@@H]1C(=O)N=C(O)[C@H]1C=O  237 ± 4  +71 ± 4
CC(=O)[C@@H]1C(=O)NC(=O)[C@H]1C(C)(C)C>>CC(=O)[C@@H]1C(O)=NC(=O)[C@H]1C(C)(C)C  239 ± 4  +76 ± 4
N#C[C@@H]1C(=O)NC(=O)[C@@H]1CN>>N#C[C@@H]1C(O)=NC(=O)[C@@H]1CN  241 ± 3  +70 ± 3
CC(=O)O[C@@H]1C(=O)NC(=O)[C@@H]1CN>>CC(=O)O[C@@H]1C(=O)N=C(O)[C@@H]1CN  243 ± 4  +65 ± 4
CC1(C)CC1C(N)=S>>CC1(C)C/C1=C(\N)S  262 ± 2  +111 ± 2
CS/N=C\N=O>>CSN=C=NO  264 ± 9  -16 ± 9
CC(=O)/N=C(\N)C(C)N(C)C>>C=C(O)/N=C(\N)C(C)N(C)C  312 ± 3  +89 ± 3
CC1(C)CC1C(N)=S>>CC1(C)C/C1=C(\[NH3+])[S-]  334 ± 2  +197 ± 2
N#CC[C@@H]1C(=O)NC(=O)[C@@H]1CN>>N#CCC1=C(O)NC(=O)C1CN  353 ± 4  +91 ± 4